Lowest calculated barriers found (gas phase, electronic energies; reactants and products apart; closed-shell steps only; machine-learned potential)

From COC#CC(=C=N)C(C)(C)N
→ CC(C)=N.COC#CC#CN: Ea = 171 ± 3 kJ/mol, reaction energy 109 ± 3 kJ/mol
→ CC(C)=N.COC=C=C=C=N: Ea = 189 ± 3 kJ/mol, reaction energy 76 ± 3 kJ/mol
→ COC=C=C(C#N)C(C)(C)N: Ea = 203 ± 3 kJ/mol, reaction energy -140 ± 3 kJ/mol  ([1,5] hydrogen shift)
→ COC#CC1(C=N)NC1(C)C: Ea = 243 ± 9 kJ/mol, reaction energy 15 ± 3 kJ/mol
→ COC#CC1(C(C)(C)N)C=N1: Ea = 261 ± 3 kJ/mol, reaction energy 70 ± 3 kJ/mol
→ C.COC#C/C(C#N)=C(\C)N: Ea = 318 ± 3 kJ/mol, reaction energy -68 ± 3 kJ/mol  (loss of methane)

From CN/C(CCl)=N/C(C)C
→ C=C(N=C(C)C)NC.Cl: Ea = 259 ± 9 kJ/mol, reaction energy 69 ± 3 kJ/mol  (loss of hydrogen chloride)
→ C.C/C=N/C(=C/Cl)NC: Ea = 308 ± 3 kJ/mol, reaction energy 104 ± 3 kJ/mol  (loss of methane)
→ CC(C)N(C)C(=N)CCl: Ea = 323 ± 3 kJ/mol, reaction energy 8 ± 3 kJ/mol  ([1,3] shift of a group)
→ CCl.CN=C=NC(C)C: Ea = 376 ± 3 kJ/mol, reaction energy 91 ± 3 kJ/mol  (loss of chloromethane)

From C/C=C1/CN1S.C1CNCOC1
→ CC[C@@]1([C@@H]2CCOCN2)CN1S: Ea = 296 ± 9 kJ/mol, reaction energy -132 ± 4 kJ/mol  (addition)

From CC(=N)C(C)(C)O
→ C=C(N)C(C)(C)O: Ea = 291 ± 2 kJ/mol, reaction energy 25 ± 2 kJ/mol  ([1,3] hydrogen shift)
→ C=C(C)C(C)=N.O: Ea = 294 ± 2 kJ/mol, reaction energy 64 ± 2 kJ/mol  (loss of water)
→ C.CC(=N)C(C)=O: Ea = 377 ± 2 kJ/mol, reaction energy 44 ± 2 kJ/mol  (loss of methane)
→ CC(C)=O.CC=N: Ea = 390 ± 2 kJ/mol, reaction energy 68 ± 2 kJ/mol  (loss of acetone)
→ CN/C(C)=C(\C)O: Ea = 420 ± 2 kJ/mol, reaction energy 74 ± 2 kJ/mol  ([1,3] shift of a group)
→ C.CC(C)(O)C#N: Ea = 429 ± 2 kJ/mol, reaction energy 39 ± 2 kJ/mol  (loss of methane)

From C[C@@H](N)[C@@](C)(N)OC=O
→ CC(=N)C(C)N.O=CO: Ea = 80 ± 3 kJ/mol, reaction energy 69 ± 3 kJ/mol  (loss of formic acid)
→ C/C(N)=C(/C)N.O=CO: Ea = 132 ± 3 kJ/mol, reaction energy 83 ± 3 kJ/mol  (loss of formic acid)
→ C[C@H]1N[C@@H](O)O[C@]1(C)N: Ea = 176 ± 3 kJ/mol, reaction energy 19 ± 3 kJ/mol
→ C[C@@H](NC=O)[C@@](C)(N)O: Ea = 215 ± 3 kJ/mol, reaction energy -19 ± 3 kJ/mol
→ C[C@@H](N)[C@@](C)(N)O.[C-]#[O+]: Ea = 305 ± 3 kJ/mol, reaction energy 44 ± 3 kJ/mol  (loss of carbon monoxide)

From C=CN=C.NCOS(=O)F
→ C=NC(N)CCOS(=O)F: Ea = 385 ± 9 kJ/mol, reaction energy -83 ± 3 kJ/mol

From CSC1=CCC=CN1CF
→ CSC1=C[CH-]C=C[NH+]1CF: Ea = 240 ± 3 kJ/mol, reaction energy 172 ± 3 kJ/mol  (hydrogen shift)
→ CSC1=[N+](CF)[CH-]CC=C1: Ea = 324 ± 9 kJ/mol, reaction energy 106 ± 3 kJ/mol  ([1,2] hydrogen shift)
→ C#CSC.C=C/C=N/CF: Ea = 327 ± 3 kJ/mol, reaction energy 231 ± 3 kJ/mol  (retro-[4+2] cycloaddition)
→ C#C.C=C/C(=N/CF)SC: Ea = 347 ± 3 kJ/mol, reaction energy 242 ± 3 kJ/mol  (retro-[4+2] cycloaddition)
→ C=CC/C=C(\N=C\F)SC: Ea = 354 ± 9 kJ/mol, reaction energy 65 ± 3 kJ/mol

From CCC1(CC)CCCCB1N
→ CCC(=CCCCBN)CC: Ea = 256 ± 3 kJ/mol, reaction energy 96 ± 3 kJ/mol
→ CCC(CC)CCCCB=N: Ea = 335 ± 3 kJ/mol, reaction energy 113 ± 3 kJ/mol